Isomers by computed energy, kcal/mol (gas phase, no zero-point energy; best shapes found; machine-learned potential)

CC1=CC(C)C=CO1  0.0
CC#CC(C)CC=O  21.3 ± 0.3
CC#CC(C)/C=C/O  30.3 ± 0.3
C=COC(C)=C=CC  39.1 ± 0.3
CC1=C=C(C)OCC1  41.1 ± 0.3
CC1=C=C(C)C(O)C1  58.1 ± 0.3

C[C@@H]1C[C@@](C)(O)CC1=S  0.0
C[C@@H]1C[C@](C)(O)CC1=S  0.8 ± 0.6
CC(=O)CC(C)C(C)=S  2.8 ± 0.6
C=C1C[C@@H](C)[C@](C)(S)O1  8.8 ± 0.6
C=C(S)C(C)CC(C)=O  9.4 ± 0.6
C[C@@H]1C[C@@H](C)C(=S)CO1  10.4 ± 0.6
C=C(S)C(C)/C=C(\C)O  20.6 ± 0.6
C=C(C)OC/C(S)=C/C  28.7 ± 0.6

CN[C@@H]1[C@@H](O)[C@H](Cl)[C@H]1C(C)=O  0.0
C=C(O)[C@H](CCl)[C@@H](C=O)NC  5.9 ± 0.8
C=C(O)[C@@H](CNC)[C@@H](Cl)C=O  6.0 ± 0.8
C=C(O)[C@@H]1[C@@H](Cl)[C@H](O)[C@H]1NC  10.8 ± 0.8
C=C(O)[C@@H](/C=N\C)[C@@H](Cl)CO  12.8 ± 0.8

COC(=O)CC(CC=O)B(O)O  0.0
COC(=O)C[C@@H]1C[C@H](O)OB1O  1.9 ± 0.8
COC(=O)OB(O)C(C)CC=O  4.5 ± 0.8
CO[C@@]1(O)C[C@@H](CC=O)B(O)O1  14.1 ± 0.8

CC(=O)NCCCC=O  0.0
CC1NCCCC(=O)O1  1.9 ± 0.6
C=C(O)NCCCC=O  27.3 ± 0.6

CP(C)C(CC=O)CS(C)(=O)=O  0.0
CP(C)C1C=S(C)(=O)OC(O)C1  43.7 ± 0.8
C=S(=O)(O)CC(CC=O)P(C)C  48.7 ± 0.9
CP(C)C1CC(=O)S(C)(=O)(O)C1  48.9 ± 0.8

NC1C[SiH2]CSC1  0.0
C=CCSC[SiH2]N  2.7 ± 0.5
NCC1C[SiH2]CS1  3.2 ± 0.5
CSC[SiH2]/C=C\N  13.9 ± 0.5
C[SiH2]CSCC=N  14.0 ± 0.5
CSC[SiH2]CC=N  14.4 ± 0.5

C[C@@]12CP(CS1)C[C@H]2[SiH3]  0.0
CC1=CP(CS)CC1[SiH3]  17.4 ± 0.6
C[C-]1CP2CC[SiH2][S+]1C2  47.1 ± 0.6

C[C@@H]1C[C@@H](N)C(Cl)(Cl)N1  0.0
C/C=N/C(Cl)(Cl)C(C)N  13.1 ± 0.6
C=CNC(Cl)(Cl)C(C)N  16.1 ± 0.6

CC(=O)[C@H](SP)[C@@H](O)Cl  0.0
C[C@](O)(Cl)[C@@H](C=O)SP  2.0 ± 0.6
C[C@@]1(Cl)O[C@H](O)[C@H]1SP  13.1 ± 0.6